Computed reactions, easiest found (gas phase, electronic energies; relative to separate molecules; products apart, ions in contact; closed-shell steps only; from a machine-learned potential)

reaction, barrier, reaction energy (kcal/mol)
CCO[C@H](N)[C@@](C)(S)[SiH2]Cl -> C=C([SiH2]Cl)C(N)OCC.S | 74.7 ± 0.7 | 23.0 ± 0.7
CCO[C@H](N)[C@@](C)(S)[SiH2]Cl -> CC(=S)[SiH2]Cl.CCOCN | 76.1 ± 0.7 | 26.6 ± 0.7
CCO[C@H](N)[C@@](C)(S)[SiH2]Cl -> C[C@@H](S)[C@@H](N)O[C@@H](C)[SiH2]Cl | 89.9 ± 0.7 | 4.1 ± 0.7
CN1C[C@H]2PN[C@@H](P1)[C@@H]2CN -> CN1C[C@H]2P[NH2+][C@@H]([P-]1)[C@@H]2CN | 53.7 ± 0.8 | 41.9 ± 0.8
CN1C[C@H]2PN[C@@H](P1)[C@@H]2CN -> CN1CC(CCN)PN=CP1 | 111.3 ± 0.8 | 22.3 ± 0.8
COC(C#CN)CBr -> C=O.NC=C=CCBr | 48.2 ± 0.6 | 7.6 ± 0.6
COC(C#CN)CBr -> COC(C)(Br)C#CN | 56.0 ± 0.6 | -4.9 ± 0.6
COC(C#CN)CBr -> Br.COC1CC1=C=N | 57.4 ± 0.6 | 24.7 ± 0.6
COC(C#CN)CBr -> Br.C=C(C#CN)OC | 58.4 ± 0.6 | 14.5 ± 0.6
COC(C#CN)CBr -> CO.N=C=C=CCBr | 59.9 ± 0.6 | 17.7 ± 0.6
COC(C#CN)CBr -> COC(C=C=N)CBr | 73.6 ± 0.6 | -12.5 ± 0.6
CP1CC(O)C1.S=C1CCNC1 -> CP(C)CC=O.[S-]C1=C[NH2+]CC1 | 49.1 ± 0.8 | 16.2 ± 0.8
CP1CC(O)C1.S=C1CCNC1 -> CC(O)CP(C)SC1=CNCC1 | 57.5 ± 0.8 | -34.5 ± 0.8
C=CC/C=C/[OH+]COC -> C=CC/C=C/[OH+]C.C=O | 55.5 ± 0.4 | 8.7 ± 0.4
C=C1OP1C.S=NCCl -> CP1[O+]=C1CN([S-])CCl | 10.6 ± 2.1 | -7.0 ± 2.1
C=C1OP1C.S=NCCl -> CP1OC1CS/N=C/Cl | 14.0 ± 2.1 | -48.3 ± 2.1
CC1(C)C=C=COC1 -> C#CC=C(C)C.C=O | 35.8 ± 0.4 | 1.3 ± 0.3
CC1(C)C=C=COC1 -> C#CC=O.C=C(C)C | 39.2 ± 0.4 | 3.6 ± 0.3
CC1(C)C=C=COC1 -> C#CCC(C)(C)C=O | 48.7 ± 0.3 | -24.6 ± 0.3
CC1(C)C=C=COC1 -> C#CCOCC(=C)C | 51.6 ± 2.0 | -0.9 ± 0.3
CC(SCN)[SiH](C)C -> C=N.CC(S)[SiH](C)C | 50.1 ± 0.6 | 22.5 ± 0.6
CC(SCN)[SiH](C)C -> CC(=S)[SiH](C)C.CN | 56.6 ± 0.6 | 21.9 ± 0.6
CC(SCN)[SiH](C)C -> C.C[C@H]1SCN[Si@H]1C | 57.8 ± 0.6 | -6.8 ± 0.6
CC(SCN)[SiH](C)C -> C=C[SiH](C)C.NCS | 73.1 ± 0.6 | 24.5 ± 0.6
CC(SCN)[SiH](C)C -> CC(C)[SiH](C)SCN | 74.9 ± 0.6 | -12.4 ± 0.6
CC(SCN)[SiH](C)C -> C/C=[S+]/[CH-]N.C[SiH2]C | 80.0 ± 0.6 | 63.8 ± 0.6
CC(SCN)[SiH](C)C -> C=[SiH]C.CCSCN | 99.0 ± 0.6 | 53.0 ± 0.6